Calculated reaction path (gas phase, no zero-point energy; ±0.6 kcal/mol)

N[Si@@]1(C(F)=S)[C@@H]2C[C@@H]21 → N[Si@]1(F)C(=S)[C@H]2C[C@H]21

14
reactant, positions in Å
N -0.187 1.587 1.523
Si -0.240 0.286 0.452
C -1.639 -0.823 1.073
F -2.473 -0.192 1.942
S -1.911 -2.345 0.659
C 1.242 -0.345 -0.352
C 0.689 -0.934 -1.614
C 0.159 0.431 -1.304
H -0.922 1.755 2.184
H 0.465 2.347 1.450
H 2.278 -0.049 -0.285
H 1.386 -0.975 -2.441
H 0.030 -1.791 -1.557
H 0.422 1.282 -1.914

14
transition state, 18 kcal/mol above the reactant
N -0.016 1.291 1.788
Si -0.276 0.234 0.507
C -1.341 -1.227 0.982
F -2.238 0.239 0.965
S -2.078 -2.536 1.315
C 1.208 -0.120 -0.485
C 0.591 -0.781 -1.678
C -0.078 0.495 -1.261
H -0.763 1.756 2.269
H 0.900 1.626 2.022
H 2.189 0.326 -0.561
H 1.163 -0.718 -2.596
H 0.072 -1.727 -1.566
H -0.033 1.375 -1.884

14
product, -67 kcal/mol relative to the reactant
N -0.428 1.717 1.705
Si -0.791 0.531 0.561
C 0.045 -1.162 0.695
F -2.368 0.530 0.422
S 0.280 -2.333 1.785
C 0.813 -0.880 -0.547
C -0.071 -0.707 -1.751
C 0.243 0.531 -0.961
H -1.037 1.872 2.489
H 0.524 1.954 1.922
H 1.846 -1.175 -0.673
H 0.433 -0.805 -2.700
H -1.068 -1.126 -1.726
H 0.878 1.283 -1.403

Bond lengths, start to saddle to product (Å; atoms in order): Si2–C6 1.80, 1.82, 2.41; C3–F4 1.36, 1.72, 2.96; Si2–F4 2.73, 2.01, 1.58; C3–C6 3.25, 3.14, 1.49


CC#C/N=C/OCC → C=C.CC#CNC=O (loss of ethylene)

17
reactant, positions in Å
C 4.051 -0.450 0.359
C 2.624 -0.186 0.193
C 1.445 0.034 0.058
N 0.126 0.214 -0.177
C -0.528 0.925 0.655
O -1.823 1.187 0.533
C -2.498 0.617 -0.606
C -2.863 -0.828 -0.362
H 4.328 -1.390 -0.115
H 4.316 -0.511 1.413
H 4.645 0.342 -0.091
H -0.104 1.394 1.539
H -1.860 0.725 -1.480
H -3.383 1.237 -0.720
H -3.483 -0.920 0.527
H -3.427 -1.205 -1.215
H -1.971 -1.435 -0.243

17
transition state, 49 kcal/mol above the reactant
C 3.446 -1.249 0.994
C 2.239 -0.626 0.458
C 1.252 -0.100 0.004
N 0.145 0.428 -0.569
C -0.311 1.587 -0.111
O -1.408 2.052 -0.513
C -2.838 0.698 -0.588
C -2.292 -0.591 -0.548
H 3.571 -2.252 0.590
H 3.403 -1.323 2.079
H 4.328 -0.668 0.729
H 0.255 2.119 0.664
H -3.169 1.121 -1.523
H -3.253 1.153 0.296
H -2.366 -1.135 0.384
H -2.388 -1.188 -1.448
H -1.025 -0.278 -0.634

17
product, 7 kcal/mol relative to the reactant
C 3.416 -1.056 1.172
C 2.204 -0.380 0.718
C 1.200 0.169 0.342
N 0.077 0.801 -0.073
C -0.084 2.161 0.006
O -1.091 2.734 -0.337
C -3.083 -0.011 -0.953
C -2.728 -1.291 -0.848
H 3.484 -2.046 0.724
H 3.422 -1.171 2.255
H 4.302 -0.495 0.881
H 0.801 2.665 0.417
H -3.218 0.462 -1.915
H -3.241 0.610 -0.082
H -2.594 -1.764 0.114
H -2.570 -1.905 -1.724
H -0.703 0.264 -0.431

Bond lengths, start to saddle to product (Å; atoms in order): O6–C7 1.44, 1.97, 3.45; C8–H17 1.09, 1.31, 2.59; N4–H17 2.67, 1.37, 1.01